Isomers, calculated energies in kcal/mol (gas phase, no zero-point energy; best shapes found; ±0.6 kcal/mol)

| isomer | energy |
|---|---|
| C=C(OC)C1CNC1=O | 0 |
| COC1=C(CN)C(=O)C1 | 10 |
| C=C(OC)C(=C=O)CN | 13 |

---

| isomer | energy |
|---|---|
| C=C(C)C(=O)C(C)[SiH2]N | 0 |
| C=C(C)/C(=C/C)[SiH2]ON | 45 |
| CC(C)=C1O[NH2+][SiH-]C1C | 76 |
| C=C(C)[C@@]1(ON)[SiH2][C@@H]1C | 95 |

---

| isomer | energy |
|---|---|
| C=C(C)COCN=N | 0 |
| C=C(C)CO/N=N/C | 10 |
| C=NNOCC(=C)C | 23 |

---

| isomer | energy |
|---|---|
| COC(=O)N(OC)/C(C)=N\O | 0 |
| CON1C(C)=NOC1(O)OC | 2 |
| C=C(NO)N(OC)C(=O)OC | 14 |